Lowest calculated barriers found (gas phase, no zero-point energy; reactants and products apart; closed-shell steps only; ±0.02 eV)

CC(=O)C1=CNC1

| product | reaction energy (eV) | barrier (eV) |
|---|---|---|
| C=C(C=N)C(C)=O | -0.66 | 1.22 |
| CC1=C(C=N)CO1 | +0.26 | 1.81 |
| C/C(O)=C1\C=[NH+][CH-]1 | +1.88 | 2.58 |
| C=C(O)C1=CNC1 | +0.54 | 2.87 |
| C/C(O)=C1\C=NC1 | +0.25 | 3.27 |

BC(O)=C=NC.CC(O)C#N

| product | reaction energy (eV) | barrier (eV) |
|---|---|---|
| C[N+]1=C([C@@](C)(O)C#N)[C@H](O)[BH2-]1 | -1.55 | 2.88 |

C/C=N/CCP(C)O

| product | reaction energy (eV) | barrier (eV) |
|---|---|---|
| CC1NCCP(C)O1 | -0.21 | 1.64 |
| C=PCC/N=C/C.O | +1.75 | 2.73 |
| CC1CP(O)CCN1 | -0.37 | 4.10 |

C=C(N(C)S)C1(C)CC1

| product | reaction energy (eV) | barrier (eV) |
|---|---|---|
| C=C/C(C)=C(\C)N(C)S | -0.29 | 3.54 |